Easiest reactions found, calculated (gas phase, no zero-point energy; products apart; closed-shell steps only; from a machine-learned potential)

reaction, reaction energy, barrier (kcal/mol)
C[C@@H](CO[C@H](C)F)OC(=O)S >> C[C@@H](CO[C@H](C)F)OC(O)=S  9.0 ± 0.8  37.7 ± 0.8
C/C=C/CCC(C)(N)S >> C/C=C/CCC(C)([NH3+])[S-]  21.5 ± 0.6  31.3 ± 0.6
C/C=C/CCC(C)(N)S >> C/C=C/C/C=C(\C)N.S  18.4 ± 0.6  43.4 ± 0.7
C/C=C/CCC(C)(N)S >> C[C@H]1CCC[C@](C)(N)S1  -20.9 ± 0.6  57.2 ± 2.1
C/C=C/CCC(C)(N)S >> CC[C@H]1CC[C@](C)(N)S1  -17.8 ± 0.6  59.9 ± 0.6
C/C=C/CCC(C)(N)S >> C/C=C/CC.CC(N)=S  4.8 ± 0.6  74.0 ± 0.6
C/C=C/CCC(C)(N)S >> C.C/C=C/CCC(N)=S  1.3 ± 0.6  74.7 ± 0.7
COC1(C#N)CCO1 >> C=C.COC(=O)C#N  -2.7 ± 0.6  56.2 ± 0.6
COC1(C#N)CCO1 >> C=C(C#N)OC.C=O  13.9 ± 0.6  57.9 ± 2.1
COC1(C#N)CCO1 >> C=O.N=C=C1CCO1  49.3 ± 0.6  67.6 ± 0.6
COC1(C#N)CCO1 >> COCCC(=O)C#N  -11.1 ± 0.6  71.8 ± 0.6
COC1(C#N)CCO1 >> CO.N#CC1=CCO1  29.0 ± 0.6  75.7 ± 0.6
COC1(C#N)CCO1 >> COC(=C=N)CC=O  15.4 ± 0.6  79.8 ± 0.6
COC1(C#N)CCO1 >> CO/C(C#N)=C\CO  -3.7 ± 0.6  98.2 ± 0.6
C=C(CC)/C(C)=C/CC >> C/C=C/C(C)=C(\C)CC  -1.9 ± 0.4  70.0 ± 0.4
C=C(CC)/C(C)=C/CC >> C=C.C=C=C(C)CCC  39.9 ± 0.4  70.4 ± 0.4
C=C(CC)/C(C)=C/CC >> CC/C(C)=C(\C)C1CC1  9.8 ± 0.4  74.1 ± 0.4
C=C(CC)/C(C)=C/CC >> CC/C=C(\C)C1(C)CC1  8.0 ± 0.4  77.5 ± 2.0